Isomers, calculated energies in kJ/mol (gas phase, electronic energies; best shapes found; ±2 kJ/mol)

| isomer | energy |
|---|---|
| NC(=O)/C(N)=C\C=S | 0 |
| Nc1cc(S)oc1N | 50 |
| N/C(O)=C(\N)C=C=S | 132 |
| N=C(O)C1(N)C=C1S | 205 |

---

| isomer | energy |
|---|---|
| O[C@H](S)[C@@H]1CNCS1 | 0 |
| C=NC[C@H](S)[C@H](O)S | 63 |
| O/C(S)=C\CNCS | 82 |
| O[C@H](S)[C@@H]1C[NH2+][CH-]S1 | 231 |

---

| isomer | energy |
|---|---|
| CC(N)=C=C(N)CCF | 0 |
| CC(N)(N)C#CCCF | 18 |
| CC1(N)N/C1=C/CCF | 40 |

---

| isomer | energy |
|---|---|
| CCCNBO | 0 |
| BNC(O)CC | 166 |
| CC/C=[NH+]\[BH2-]O | 173 |
| C=[NH+][BH2-]OCC | 231 |
| CC/C=N\[BH2-][OH2+] | 260 |

---

| isomer | energy |
|---|---|
| CN1C(=O)CC1C(N)=O | 0 |
| CN1OC(N)=CCC1=O | 198 |
| CN(O)C(=O)CC=C=N | 281 |
| CN1OC(N)=CC=C1O | 288 |

---

| isomer | energy |
|---|---|
| C=NC1(C)CCC(=S)C1=O | 0 |
| C=C/C(C)=N\CSC=C=O | 80 |
| C=CC(C)(N=C)C(=O)C=S | 108 |
| C=CC(C)(N=C)C(O)=C=S | 160 |